Lowest calculated barriers found (gas phase, electronic energies; relative to the pair in contact; products in contact; machine-learned potential)

reaction, barrier, reaction energy (kJ/mol)
C[Si](C)(C)/C=C/[N+](=O)[O-].O=[N+]=O>>C[Si](C)(C)/C=C/N([O-])[O+]=O.N#[O+]  151 ± 4  117 ± 4
C[Si](C)(C)/C=C/[N+](=O)[O-].O=[N+]=O>>C[Si](C)(C)C=C=[N+](O)O[N+](=O)[O-]  315 ± 4  56 ± 4
O=[N+]([O-])/C=C\S.O=[N+]=O>>N#[O+].O=[O+]N([O-])/C=C\S  155 ± 3  121 ± 3
O=[N+]([O-])/C=C/B(O)O.O=[N+]=O>>N#[O+].O=[O+]N([O-])/C=C/B(O)O  159 ± 3  124 ± 3
O=[N+]([O-])/C=C/B(O)O.O=[N+]=O>>O=NO[N+](=O)[O-].OB1C=C[OH+]1  245 ± 3  212 ± 3
O=[N+]([O-])/C=C/B(O)O.O=[N+]=O>>O=[N+]([O-])O[N+](O)=C=CB(O)O  320 ± 3  81 ± 3
C#C/C=C/[N+](=O)[O-].O=[N+]=O>>C#C/C=C/N([O-])[O+]=O.N#[O+]  29 ± 9  -5 ± 9
O=[N+]([O-])/C=C\C(F)(F)F.O=[N+]=O>>N#[O+].O=[O+]N([O-])/C=C\C(F)(F)F  185 ± 4  146 ± 4